Isomers by computed energy, kcal/mol (electronic energies, gas phase; best shapes found; machine-learned potential, ±0.5 kcal/mol)

| isomer | energy |
|---|---|
| O=C(F)C/P=C/Cl | 0 |
| O=C(F)C1(Cl)CP1 | 1 |
| O=C(Cl)C1(F)CP1 | 10 |
| OC1(F)CP=C1Cl | 11 |
| O=C1CPC1(F)Cl | 13 |
| F[C@]12CP[C@@]1(Cl)O2 | 37 |

---

| isomer | energy |
|---|---|
| C/N=C1\OCCC1C | 0 |
| C/N=C/C(C)CC=O | 11 |
| C=CC(C)/C(O)=N/C | 12 |
| CN=C=C(C)CCO | 31 |